Easiest reactions found, calculated (gas phase, no zero-point energy; products apart; closed-shell steps only; from a machine-learned potential)

From CC1(C#CF)SCN1CS

| product | barrier (kcal/mol) | reaction energy (kcal/mol) | kind |
|---|---|---|---|
| CC(=C=CF)SC/N=C/S | 29.9 ± 0.7 | -26.2 ± 0.7 |  |
| CC(=C=CF)N(C=S)CS | 42.8 ± 0.7 | -35.8 ± 0.7 |  |

* * *

From C=C(CCCCC)SC=N

| product | barrier (kcal/mol) | reaction energy (kcal/mol) | kind |
|---|---|---|---|
| C#N.CCCCCC(C)=S | 33.0 ± 0.7 | 5.6 ± 0.7 | loss of hydrogen cyanide |
| C=C(C)SC=N.C=CCC | 56.8 ± 0.7 | 23.7 ± 0.7 |  |
| C#CCCCCC.NC=S | 65.0 ± 0.7 | 24.9 ± 0.7 |  |
| C=C=CCCCC.NC=S | 67.6 ± 0.7 | 24.5 ± 0.7 |  |
| C=C=CCCCC.N=CS | 87.9 ± 0.7 | 35.6 ± 0.7 |  |

* * *

From CC=C=CCC(C)F

| product | barrier (kcal/mol) | reaction energy (kcal/mol) | kind |
|---|---|---|---|
| CC=C=C/C=C/C.F | 59.6 ± 0.6 | 11.3 ± 0.6 | loss of hydrogen fluoride |
| C=C/C=C\C.C=CF | 61.3 ± 0.6 | 15.5 ± 0.6 |  |
| C#CCC.C=C(C)F | 61.5 ± 0.6 | 24.6 ± 0.6 |  |
| C=CCC=C=CC.F | 62.5 ± 0.6 | 17.5 ± 0.6 | loss of hydrogen fluoride |

* * *

From N[C@]1(O)C[C@@H](S)C1

| product | barrier (kcal/mol) | reaction energy (kcal/mol) | kind |
|---|---|---|---|
| N.O=C1CC(S)C1 | 42.3 ± 0.5 | 9.0 ± 0.5 | loss of ammonia |
| CC(S)CC(N)=O | 55.7 ± 0.6 | -29.0 ± 0.5 |  |
| N=C1CC(S)C1.O | 59.6 ± 0.5 | 14.6 ± 0.5 | loss of water |
| NC1=CC(S)C1.O | 63.3 ± 0.5 | 17.2 ± 0.5 | loss of water |
| CC(S)CC(=N)O | 63.7 ± 0.6 | -16.5 ± 0.5 |  |

* * *

From C=C(OC(C)(C)O)C(C)S

| product | barrier (kcal/mol) | reaction energy (kcal/mol) | kind |
|---|---|---|---|
| CC(=O)C(C)S.CC(C)=O | 27.6 ± 0.7 | -4.8 ± 0.7 | loss of acetone |
| C[C@@H]1S[C@]1(C)OC(C)(C)O | 42.7 ± 0.7 | -4.6 ± 0.7 |  |
| C=C(O)C(C)S.CC(C)=O | 43.0 ± 0.7 | 6.4 ± 0.7 | loss of acetone |
| C=C(C)O.CC(=O)C(C)S | 44.5 ± 0.7 | 6.2 ± 0.7 |  |
| C[C@@H]1S[C@@]1(C)OC(C)(C)O | 48.6 ± 0.7 | -3.2 ± 0.7 |  |
| C/C=C(\CS)OC(C)(C)O | 55.3 ± 0.8 | 1.1 ± 0.7 | [1,3] shift of a group |
| C.C=C(OC(C)=O)C(C)S | 83.4 ± 0.7 | -0.9 ± 0.7 | loss of methane |

* * *

From C=C1COC1N=O

| product | barrier (kcal/mol) | reaction energy (kcal/mol) | kind |
|---|---|---|---|
| O=NCC1=COC1 | 25.2 ± 2.1 | 3.4 ± 0.5 | [1,3] shift of a group |
| C#CCO/C=N/O | 49.3 ± 0.5 | -7.1 ± 0.5 |  |
| C=C1CO/C1=N/O | 58.6 ± 0.5 | -21.9 ± 0.5 | [1,3] hydrogen shift |

* * *

From N=CC#CSCN

| product | barrier (kcal/mol) | reaction energy (kcal/mol) | kind |
|---|---|---|---|
| C=N.N=CC=C=S | 27.4 ± 0.5 | 9.9 ± 0.5 |  |
| N=CC(=C=S)CN | 33.5 ± 0.5 | -13.9 ± 0.5 | [1,3] shift of a group |

* * *

From N=C=C(O)/C=C(\O)O[SiH2]N

| product | barrier (kcal/mol) | reaction energy (kcal/mol) | kind |
|---|---|---|---|
| N=C/C(O)=C\C(=O)O[SiH2]N | 17.8 ± 0.7 | -42.9 ± 0.7 | [1,5] hydrogen shift |
| N=C1[C@@H](C(=O)O[SiH2]N)[C@@H]1O | 34.2 ± 0.7 | -9.0 ± 0.7 |  |
| N#C/C(O)=C\C(O)O[SiH2]N | 40.6 ± 0.8 | -21.3 ± 0.7 | [1,5] hydrogen shift |

* * *

From C=CCC(C)/C(C)=C(/C)NO

| product | barrier (kcal/mol) | reaction energy (kcal/mol) | kind |
|---|---|---|---|
| C=CC/C(C)=C(\C)C(C)=N.O | 43.2 ± 2.2 | -29.9 ± 0.8 | loss of water |
| C=CCC(C)C(=C)C(C)=N.O | 49.5 ± 2.2 | -30.3 ± 0.8 | loss of water |
| C/C=C(C)\C(C)=N\O.C=CC | 63.6 ± 0.8 | 4.5 ± 0.8 | loss of propene |

* * *

From COC#CSC#CN

| product | barrier (kcal/mol) | reaction energy (kcal/mol) | kind |
|---|---|---|---|
| CO/C=C1\SC1=C=N | 47.4 ± 0.6 | -19.5 ± 0.6 |  |
| COC#CS[C]C=N | 73.3 ± 0.6 | 23.6 ± 0.6 | [1,2] hydrogen shift |

* * *

From CC(C)C(C)C(=O)N(C)CF

| product | barrier (kcal/mol) | reaction energy (kcal/mol) | kind |
|---|---|---|---|
| C/N=C\F.CC(C)C(C)[C]O | 106.2 ± 0.8 | 86.0 ± 0.8 |  |
| C/N=C/F.CC(C)C(C)[C]O | 106.7 ± 0.8 | 86.8 ± 0.8 |  |

* * *

From CCC(O)NC=C=N

| product | barrier (kcal/mol) | reaction energy (kcal/mol) | kind |
|---|---|---|---|
| CCC=O.N=CC=N | 34.3 ± 0.6 | -0.1 ± 0.6 |  |
| CCC=O.N=C=CN | 43.3 ± 0.6 | 14.3 ± 0.6 |  |
| CC/C=N/C=C=N.O | 56.1 ± 0.6 | 7.9 ± 0.6 | loss of water |
| CCC1NCC(=N)O1 | 56.3 ± 0.6 | -33.0 ± 0.6 |  |
| C/C=C/NC=C=N.O | 58.7 ± 0.6 | 15.2 ± 0.6 | loss of water |